Calculated reaction path (electronic energies, gas phase; machine-learned potential, ±0.03 eV)

C[C@@H]1C[C@]2(Br)ON[C@@]1(N)S2 → CC(CC(=S)Br)C(=[NH2+])N[O-]

Reactant (Å):
C -0.62 0.71 -1.73
C -0.12 -0.37 -0.78
C -1.24 -0.98 0.10
C -0.75 -0.75 1.52
Br -1.82 -1.57 2.87
O -0.76 0.65 1.77
N 0.30 1.25 0.98
C 0.91 0.15 0.23
N 2.12 0.60 -0.35
S 1.00 -1.24 1.50
H 0.21 1.16 -2.27
H -1.31 0.28 -2.45
H -1.14 1.49 -1.18
H 0.36 -1.16 -1.35
H -1.38 -2.04 -0.08
H -2.19 -0.46 -0.03
H 0.96 1.55 1.69
H 2.84 0.78 0.34
H 2.48 -0.08 -1.01

Transition state (Å), 0.85 eV above it:
C -0.84 0.64 -1.70
C -0.10 -0.28 -0.74
C -1.09 -1.06 0.15
C -0.56 -1.20 1.55
Br -1.95 -1.54 2.83
O -0.61 0.72 1.77
N 0.51 1.11 1.16
C 0.89 0.53 0.05
N 2.09 0.84 -0.52
S 0.98 -1.77 1.79
H -0.16 1.17 -2.37
H -1.54 0.06 -2.30
H -1.42 1.38 -1.14
H 0.50 -0.99 -1.31
H -1.24 -2.06 -0.27
H -2.05 -0.55 0.17
H 1.18 1.62 1.73
H 2.81 1.17 0.09
H 2.41 0.16 -1.18

Product (Å), at 0.55 eV:
C -0.88 0.46 -1.74
C -0.09 -0.26 -0.64
C -1.03 -0.93 0.35
C -0.39 -1.88 1.30
Br -1.69 -2.68 2.45
O -0.91 1.94 0.98
N 0.34 1.66 0.78
C 0.83 0.71 0.04
N 2.19 0.65 -0.23
S 1.16 -2.27 1.44
H -0.20 0.91 -2.46
H -1.51 -0.25 -2.27
H -1.50 1.24 -1.30
H 0.55 -1.02 -1.10
H -1.81 -1.48 -0.19
H -1.55 -0.16 0.93
H 1.01 2.28 1.24
H 2.75 1.33 0.26
H 2.55 -0.29 -0.09

Bond lengths, start to saddle to product (Å; atoms in order): C4-O6 1.42, 1.93, 3.87; C8-S10 1.89, 2.89, 3.31


COC(=C=O)N(C)O → CN(O)C1(C=O)CO1

Reactant (Å):
C 0.01 -2.37 0.33
O 0.21 -1.06 0.82
C -0.39 -0.09 0.06
C -1.02 -0.31 -1.09
O -1.73 -0.51 -2.00
N -0.13 1.22 0.54
C 1.24 1.65 0.25
O -0.98 2.11 -0.19
H 0.51 -3.04 1.01
H 0.43 -2.47 -0.67
H -1.06 -2.61 0.30
H 1.41 2.61 0.73
H 1.91 0.91 0.67
H 1.40 1.74 -0.82
H -1.64 2.35 0.46

Transition state (Å), 1.71 eV above it:
C 0.18 -2.28 0.23
O 0.36 -1.07 0.82
C -0.23 -0.17 0.02
C -1.35 -0.74 -0.66
O -2.06 -0.51 -1.60
N -0.07 1.16 0.47
C 1.30 1.63 0.32
O -0.87 1.99 -0.38
H 0.21 -3.10 0.93
H 0.63 -2.42 -0.74
H -1.28 -1.88 -0.12
H 1.37 2.62 0.77
H 1.95 0.94 0.86
H 1.59 1.68 -0.73
H -1.59 2.26 0.20

Product (Å), at -0.60 eV:
C 0.64 -1.49 -0.05
O 0.46 -1.06 1.31
C -0.32 -0.43 0.31
C -1.76 -0.83 0.39
O -2.69 -0.09 0.15
N -0.11 0.97 0.12
C 1.28 1.39 0.12
O -0.61 1.25 -1.20
H 0.29 -2.49 -0.26
H 1.58 -1.20 -0.50
H -1.91 -1.88 0.71
H 1.29 2.47 0.09
H 1.74 1.04 1.03
H 1.82 1.01 -0.76
H -1.53 1.46 -1.03

Bond lengths, start to saddle to product (Å; atoms in order): C1-H11 1.09, 1.55, 2.69; C1-C3 2.33, 2.17, 1.47; C4-H11 2.69, 1.26, 1.10